Computed reactions and their energies (gas phase, no zero-point energy; reactants and products apart; ±3 kJ/mol)

reaction, reaction energy (kJ/mol)
COC/N=C(\Cl)CO >> C=NC(Cl)CO.C=O  +72
COC/N=C(\Cl)CO >> Cl.OCC1=NCOC1  -5
COC/N=C(\Cl)CO >> C=N/C(Cl)=C/O.CO  +74
COC/N=C(\Cl)CO >> COCN/C(Cl)=C/O  +24
C=C/C=C(\CC#N)C(=O)C#N >> C/C=C\C(=C/C#N)C(=O)C#N  +12
C=C/C=C(\CC#N)C(=O)C#N >> N#C/C=C(/C(=O)C#N)C1CC1  +48
C=C/C=C(/CCl)C(=O)CF >> FCC1=C(CCl)C=CCO1  -11
C=C/C=C(/CCl)C(=O)CF >> CC1C=C(CCl)/C(=C/F)O1  -11
CC[C@@H](Cl)O[C@@H](C)C(C)C >> CC=C(C)C.CCC=O.Cl  +115
CC[C@@H](Cl)O[C@@H](C)C(C)C >> CC(C)C(C)Cl.CCC=O  +38
CC[C@@H](Cl)O[C@@H](C)C(C)C >> C=CC(C)C.CCC(O)Cl  +81
CC[C@@H](Cl)O[C@@H](C)C(C)C >> CC=C(C)C.CCC(O)Cl  +68
[C-]#[N+]CC(=N)OC(=O)Cl >> O=C(O)Cl.[C-]#[N+]CC#N  +21
[C-]#[N+]CC(=N)OC(=O)Cl >> N#CCC(=N)OC(=O)Cl  -100
[C-]#[N+]CC(=N)OC(=O)Cl >> O=C(O)Cl.[C-]#[N+]C=C=N  +115
[C-]#[N+]CC(=N)OC(=O)Cl >> N=C1CN=C(C(=O)Cl)O1  -84
[C-]#[N+]CC(=N)OC(=O)Cl >> O=C(Cl)OC1=NC=NC1  -84
[C-]#[N+]CC(=N)OC(=O)Cl >> N=C(OC(=O)Cl)C1C=N1  +68
[C-]#[N+]CC(=N)OC(=O)Cl >> N#COC(=O)Cl.[C-]#[N+]C  +112
N=CC1COC1.NCC1=NOC1 >> NCC1(NC=C2COC2)CON1  -30
N=CC1COC1.NCC1=NOC1 >> NC(NCC1=NOC1)C1COC1  -72